Isomers by computed energy, kJ/mol (gas phase, electronic energies; best shapes found; from a machine-learned potential, ±2 kJ/mol)

isomer,energy
[BH3-][O+](C)Cc1ccc([N+](=O)[O-])cc1,0
[BH3-][O+](C)Cc1ccc(ON=O)cc1,8
[BH3-][O+](C)CC1=CC2O[N+]([O-])=C2C=C1,230

---

isomer,energy
CN/C=C(/C)C(C)=S,0
C/N=C/C(C)=C(\C)S,35
C=C(S)/C(C)=C\NC,64
CNC1CC(S)=C1C,100